Lowest calculated barriers found (gas phase, electronic energies; products apart; closed-shell steps only; machine-learned potential)

Reactant: C=C=C(S)/C(C)=C(\C)OC
Product: C=C/C(S)=C(/C)C(=C)OC
Barrier: 24.9 ± 0.7 kcal/mol
Reaction energy: -16.8 ± 0.7 kcal/mol

Reactant: C=C=C(S)/C(C)=C(\C)OC
Product: C=C1C(S)=C(C)C1(C)OC
Barrier: 27.0 ± 0.7 kcal/mol
Reaction energy: -13.2 ± 0.7 kcal/mol

Reactant: C=C=C(S)/C(C)=C(\C)OC
Product: C=CC(=S)/C(C)=C(\C)OC
Barrier: 41.2 ± 0.7 kcal/mol
Reaction energy: -17.0 ± 0.7 kcal/mol

Reactant: C=C=C(S)/C(C)=C(\C)OC
Product: C=C1S/C1=C(/C)C(C)OC
Barrier: 42.7 ± 0.7 kcal/mol
Reaction energy: -2.7 ± 0.7 kcal/mol

Reactant: C=C=C(S)/C(C)=C(\C)OC
Product: CO/C(C)=C(\C)C1=C(C)S1
Barrier: 52.0 ± 0.7 kcal/mol
Reaction energy: 4.3 ± 0.7 kcal/mol

Reactant: C=C=C(S)/C(C)=C(\C)OC
Product: C=C=C1S[C@@]1(C)[C@@H](C)OC
Barrier: 54.6 ± 0.7 kcal/mol
Reaction energy: 3.5 ± 0.7 kcal/mol

Reactant: C=C=C(S)/C(C)=C(\C)OC
Product: C#C/C(S)=C(\C)C(C)OC
Barrier: 78.1 ± 0.7 kcal/mol
Reaction energy: -0.6 ± 0.7 kcal/mol

Reactant: F[SiH2]Cc1ccc(Cl)cc1
Product: F[Si@@H]1C[C@]12C=C[C@@H](Cl)C=C2
Barrier: 70.7 ± 0.8 kcal/mol
Reaction energy: 46.2 ± 0.7 kcal/mol

Reactant: CCCN(CN)C(C)=N
Product: C=C(N)N(CN)CCC
Barrier: 62.6 ± 0.6 kcal/mol
Reaction energy: 11.7 ± 0.6 kcal/mol

Reactant: CCCN(CN)C(C)=N
Product: CC1(N)CCCN1CN
Barrier: 74.9 ± 0.6 kcal/mol
Reaction energy: -0.6 ± 0.6 kcal/mol

Reactant: CCCN(CN)C(C)=N
Product: C=C.CC(=N)N(C)CN
Barrier: 84.4 ± 0.6 kcal/mol
Reaction energy: 26.9 ± 0.6 kcal/mol

Reactant: CCCN(CN)C(C)=N
Product: C.CCCN(C#N)CN
Barrier: 105.5 ± 0.6 kcal/mol
Reaction energy: 15.6 ± 0.6 kcal/mol

Reactant: C[C@@H](N=C=C=S)[C@H](O)Br
Product: C[C@H]1N=C(C=S)O[C@@H]1Br
Barrier: 35.6 ± 2.1 kcal/mol
Reaction energy: -40.0 ± 2.1 kcal/mol

Reactant: C[C@@H](N=C=C=S)[C@H](O)Br
Product: CCN=C=C=S.O=CBr
Barrier: 93.7 ± 2.1 kcal/mol
Reaction energy: 14.7 ± 2.1 kcal/mol

Reactant: CC/C(O)=N/C=O
Product: CCC(=O)/N=C\O
Barrier: 3.2 ± 0.5 kcal/mol
Reaction energy: -0.7 ± 0.5 kcal/mol

Reactant: CC/C(O)=N/C=O
Product: O/C=N\C1(O)CC1
Barrier: 59.1 ± 0.5 kcal/mol
Reaction energy: 31.4 ± 0.5 kcal/mol

Reactant: CC/C(O)=N/C=O
Product: C/C=C(/O)NC=O
Barrier: 68.9 ± 0.5 kcal/mol
Reaction energy: 8.0 ± 0.5 kcal/mol

Reactant: CN(C)C[SiH2]c1ccco1
Product: CN(C)C[Si@@H]1[C@@H]2C=CO[C@@H]21
Barrier: 72.5 ± 0.7 kcal/mol
Reaction energy: 33.2 ± 0.7 kcal/mol

Reactant: CN(C)C[SiH2]c1ccco1
Product: CN(C)C/[SiH]=C1\C=CCO1
Barrier: 74.9 ± 0.7 kcal/mol
Reaction energy: 37.2 ± 0.7 kcal/mol

Reactant: CN(C)C[SiH2]c1ccco1
Product: CN(C)C[SiH]1C=CC=CO1
Barrier: 79.1 ± 0.7 kcal/mol
Reaction energy: -26.7 ± 0.7 kcal/mol

Reactant: CN(C)C[SiH2]c1ccco1
Product: CN1C[SiH2][C@@H]2C=C[C@@H](C1)O2
Barrier: 89.4 ± 0.7 kcal/mol
Reaction energy: 44.1 ± 0.7 kcal/mol

Reactant: CN(C)C[SiH2]c1ccco1
Product: CN(C)C[SiH2]C#CCC=O
Barrier: 95.0 ± 0.7 kcal/mol
Reaction energy: 25.6 ± 0.7 kcal/mol

Reactant: CCC(C)ON
Product: C/C=C/C.NO
Barrier: 67.3 ± 0.4 kcal/mol
Reaction energy: 17.6 ± 0.4 kcal/mol

Reactant: CCC(C)ON
Product: C=CCC.NO
Barrier: 67.3 ± 0.5 kcal/mol
Reaction energy: 20.1 ± 0.4 kcal/mol

Reactant: O=C[SiH2]CBr
Product: C[SiH](Br)C=O
Barrier: 53.6 ± 0.4 kcal/mol
Reaction energy: -40.5 ± 0.4 kcal/mol

Reactant: O=C[SiH2]CBr
Product: O/C=[SiH]/CBr
Barrier: 60.1 ± 0.4 kcal/mol
Reaction energy: 25.4 ± 0.4 kcal/mol

Reactant: O=C[SiH2]CBr
Product: [SiH2]=[O+][CH-]CBr
Barrier: 64.3 ± 0.4 kcal/mol
Reaction energy: 27.4 ± 2.1 kcal/mol